Hydrogen shift, calculated reaction energy and barrier (electronic energies, gas phase; closed-shell steps only; from a machine-learned potential)

reaction energy, barrier in kJ/mol
CC1=CC=CCN1C | CC1=[N+](C)[CH-]C=CC1 | +92 ± 2 | 197 ± 2
N/C=[B-]1/C=[NH+]CN1 | N/C=[B-]1/C=NC[NH2+]1 | +38 ± 2 | 248 ± 2
C[C@@H]1NCO[C@H]1C(=N)N=O | CC1[NH2+]CO/C1=C(/[NH-])N=O | +237 ± 9 | 336 ± 9
C=CC1COB1SCC | C=CC1C=[O+][BH-]1SCC | +174 ± 3 | 316 ± 3
ClC1=NSCCN1 | ClC1=N[SH+]CC[N-]1 | +153 ± 2 | 207 ± 2
[BH2-]1CC2COCC2=[O+]1 | [BH2-]1CC2=C(C[OH+]C2)O1 | +222 ± 2 | 272 ± 2
CCN1CCC(C=O)C1 | CC[NH+]1CC/C(=C\[O-])C1 | +164 ± 3 | 249 ± 3
CC1=C(F)OC2CC2=C1Cl | CC1C(F)=[O+][C-]2CC2=C1Cl | +212 ± 3 | 294 ± 3
COC(=O)C1=NSSC1 | COC(=O)C1=CS[SH+][N-]1 | +154 ± 3 | 220 ± 3
C=NOC1=NN(C)SC1 | C=NOC1=CS[NH+](C)[N-]1 | +148 ± 3 | 235 ± 3
[BH2-]1CC2COCC2=[O+]1 | B1C[C@@H]2COC[C@@H]2O1 | -172 ± 2 | 155 ± 2